Computed reactions, easiest found (gas phase, electronic energies; reactants and products apart; closed-shell steps only)

Reactant: CC(C)[C@@H]1NC[C@@]1(C)Br
Product: Br.CC1=C(C(C)C)NC1
Reaction energy: 1.03 ± 0.03 eV
Barrier: 2.23 ± 0.03 eV

Reactant: CC(C)[C@@H]1NC[C@@]1(C)Br
Product: Br.CC1=CNC1C(C)C
Reaction energy: 1.08 ± 0.03 eV
Barrier: 2.27 ± 0.03 eV

Reactant: CC(C)[C@@H]1NC[C@@]1(C)Br
Product: C/C(Br)=C\C(C)C.C=N
Reaction energy: 0.80 ± 0.03 eV
Barrier: 2.92 ± 0.09 eV

Reactant: CC(C)[C@@H]1NC[C@@]1(C)Br
Product: C[C-](C)[C@@H]1[NH2+]C[C@@]1(C)Br
Reaction energy: 3.20 ± 0.03 eV
Barrier: 3.34 ± 0.03 eV

Reactant: CC(C)[C@@H]1NC[C@@]1(C)Br
Product: CC1(Br)C=NC1.CCC
Reaction energy: 1.04 ± 0.03 eV
Barrier: 3.74 ± 0.10 eV

---

Reactant: C/C(=C/N)SN.C1CC2(C1)CO2
Product: C[C@@]1(SN)CC[C@]2(CO2)C[C@@H]1N
Reaction energy: -1.98 ± 0.04 eV
Barrier: 3.17 ± 0.09 eV